Lowest calculated barriers found (gas phase, no zero-point energy; products apart; closed-shell steps only; machine-learned potential, ±0.4 kcal/mol)

From C[BH2-]/[O+]=C\CF
- CBOCCF: activation energy 16.3 kcal/mol, reaction energy -47.9 kcal/mol  ([1,3] hydrogen shift)
- CBO/C=C/F.[H][H]: activation energy 24.2 kcal/mol, reaction energy -8.4 kcal/mol  (loss of hydrogen)

From CC1NCOC1(F)F
- CC1=C(F)OCN1.F: activation energy 67.4 kcal/mol, reaction energy +32.7 kcal/mol  (loss of hydrogen fluoride)
- C=CC(F)(F)OCN: activation energy 78.5 kcal/mol, reaction energy +14.8 kcal/mol
- CC1N=COC1(F)F.[H][H]: activation energy 101.3 kcal/mol, reaction energy +23.5 kcal/mol  (loss of hydrogen)
- CC(NCO)=C(F)F: activation energy 101.4 kcal/mol, reaction energy +28.0 kcal/mol
- C[C@@H](F)[C@@]1(F)NCO1: activation energy 103.4 kcal/mol, reaction energy +24.6 kcal/mol

From CO/C=C/C(C)(O)OC
- CO.CO/C=C/C(C)=O: activation energy 40.7 kcal/mol, reaction energy +6.5 kcal/mol  (loss of methanol)
- C=O.COC/C=C(/C)O: activation energy 54.2 kcal/mol, reaction energy +14.7 kcal/mol  (loss of formaldehyde)
- C=C(/C=C/OC)OC.O: activation energy 63.4 kcal/mol, reaction energy +14.3 kcal/mol  (loss of water)
- COC[C@@H]1O[C@]1(C)OC: activation energy 76.5 kcal/mol, reaction energy +16.7 kcal/mol
- C=COC.COC(C)=O: activation energy 77.4 kcal/mol, reaction energy -2.6 kcal/mol
- C.CO/C=C/C(=O)OC: activation energy 78.2 kcal/mol, reaction energy -8.3 kcal/mol  (loss of methane)
- COC[C@@H]1O[C@@]1(C)OC: activation energy 81.5 kcal/mol, reaction energy +17.8 kcal/mol